Hydrogen transfer between molecules, calculated (gas phase, electronic energies; relative to the pair in contact; products in contact; from a machine-learned potential, ±0.7 kcal/mol)

(barrier, reaction energy; kcal/mol)
NCC1=CC(=O)NC1=O.[NH4+] → N.[NH3+]CC1=CC(=O)NC1=O: 4, 3
CC(=O)OCN=C=N.[OH-] → CC(=O)O/C=N\[C-]=N.O: 2, -2
C=CCN=C=N.[O-]O → C=C/C=N/[C-]=N.OO: 9, 5
COC(=O)C1=CC(=O)NC1=O.O=P([O-])(O)O → COC(=O)C1=CC([O-])=NC1=O.O=P(O)(O)O: 0, -2
N=C=NCc1ccc(Cl)cc1.[NH4+] → N.[NH+]#CNCc1ccc(Cl)cc1: 2, 1
CC(=O)[O-].CC(C)C1=CC(=O)NC1=O → CC(=O)O.CC(C)=C1C=C([O-])NC1=O: 20, 12
CN=C=N.C[S-] → CN=C=[N-].CS: 1, -2
CN=C=N.[NH4+] → CN=C=[NH2+].N: 2, 1
O=C1C=C(CO)C(=O)N1.[Cl-] → Cl.O=C1NC([O-])=C/C1=C\O: 30, 28
CC(=O)[O-].COC1=CC(=O)NC1=O → CC(=O)O.COC1=CC([O-])=NC1=O: 9, -6
N=C=NCN.O=P([O-])(O)O → O=P(O)(O)O.[N-]=C=NCN: 1, -5
C=[NH2+].COCCN=C=N → C=N.COCCN=C=[NH2+]: 2, 1
C[S-].N=C=NCc1ccc(N)cc1 → CS.[N-]=C=NCc1ccc(N)cc1: 1, -4
N=C=NCC(=O)O.[N-]=[N+]=[N-] → [N-]=C=NCC(=O)O.[N-]=[N+]=N: 7, 6